Hydrogen transfer between molecules, calculated barrier and reaction energy (gas phase, no zero-point energy; relative to separate molecules; products in contact; from a machine-learned potential)

(barrier, reaction energy; kJ/mol)
CSC1=CCN1.N/C(S)=C/CF>>CSC1=[NH+]CC1.N/C([S-])=C/CF  27 ± 4  -26 ± 4
C=C1C=NC1C.C[C@H]1[C@H]2C[C@@]12O>>C=C1C=[NH+]C1C.C[C@H]1[C@H]2C[C@@]12[O-]  92 ± 9  92 ± 9
CSC(=N)ON.NC(C=O)C=S>>CSC(=[NH2+])ON.N/C(C=O)=C/[S-]  106 ± 4  4 ± 4
O=CC1CO1.[CH2-][S+](C)C>>C[S+](C)C.[O-]/C=C1\CO1  108 ± 3  34 ± 3